[R]C=CCCl with formic acid (addition): computed barriers against R (gas phase, electronic energies; relative to separate molecules; closed-shell steps only; lowest routes found; ±3 kJ/mol)

R = trifluoromethoxy: FC(F)(F)O/C=C/CCl.O=CO → OCOC(/C=C/Cl)OC(F)(F)F

| R | barrier (kJ/mol) | reaction energy (kJ/mol) |
|---|---|---|
| H | 241 | 46 |
| 2-hydroxyethyl | 229 | 40 |
| aminomethyl | 235 | 45 |
| trifluoromethoxy | 241 | 27 |
| dihydroxyboryl | 240 | 58 |